Calculated reactions, lowest barriers found (gas phase, no zero-point energy; relative to the pair in contact; products in contact; machine-learned potential, ±2 kJ/mol)

reaction, reaction energy, barrier (kJ/mol)
C#N.O=P([O-])(O)O>>N=COP(=O)([O-])O  +21  113
C#N.O=P([O-])(O)O>>N#CP(=O)([O-])O.O  +20  215
C=C(C)C#N.O=[N+]=O>>C=C(C)C#[N+][O-].N#[O+]  +32  151
C=C(C)C#N.O=[N+]=O>>C=C(C#N)C[N+](=O)O  -49  290
C=CCC#N.C=C[O-]>>C=CO.C=C[CH-]C#N  -1  21
C=CCC#N.C=C[O-]>>N#CC[CH-]CCC=O  +71  90
C=CCC#N.C=C[O-]>>C=CCOC=C.[C-]#N  +52  180
C=CCC#N.C=C[O-]>>C=CC=C=NCC[O-]  +140  297
COCC#N.[N-]=[N+]=[N-]>>COCc1nnn[n-]1  -84  125
COCC#N.[N-]=[N+]=[N-]>>CN=[N+]=[N-].N#CC[O-]  +87  149
COCC#N.[N-]=[N+]=[N-]>>COCN=[N+]=[N-].[C-]#N  +79  176